Computed reactions, easiest found (electronic energies, gas phase; relative to separate molecules; products apart, ions in contact; closed-shell steps only; from a machine-learned potential)

reaction, barrier, reaction energy (kJ/mol)
CN1CC=C(N)N(C)C1(C)F>>C=C1N(C)CCC(N)=[N+]1C.[F-],245 ± 3,188 ± 3
CN1CC=C(N)N(C)C1(C)F>>C[C@H]1CN(C)[C@@](C)(F)N=C1N,291 ± 9,-84 ± 3
CCC1CO/C(=N/O)N1N>>CCC1=N/C(=N\O)OC1.N,301 ± 3,-57 ± 3
CC[C@H]1NN[C@@]1(Cl)C#N>>CCC1N=[NH+][C-]1C#N.Cl,120 ± 3,111 ± 3
CC[C@H]1NN[C@@]1(Cl)C#N>>CC[C@H]1N2N[C@@]1(Cl)C2=N,421 ± 3,168 ± 3
C[C@H]1C=C[C@@H]2C[C@]2(C)C1=O>>C/C=C/C=C\CC(C)=C=O,214 ± 2,90 ± 2
C[C@H]1C=C[C@@H]2C[C@]2(C)C1=O>>CC1=CC=CC(C)(C)C1=O,229 ± 2,-53 ± 2
C[C@H]1C=C[C@@H]2C[C@]2(C)C1=O>>CC1=CC=CCC(C)C1=O,255 ± 2,-22 ± 2
C[C@H]1C=C[C@@H]2C[C@]2(C)C1=O>>CC1=CCC=CC(C)C1=O,369 ± 2,-7 ± 2
Br/C=N\C#CC1=CCNCO1>>C=CC(=O)C#C/N=C\Br.C=N,158 ± 3,101 ± 3
Br/C=N\C#CC1=CCNCO1>>C=NCCC(=O)C#C/N=C\Br,219 ± 3,13 ± 3
Br/C=N\C#CC1=CCNCO1>>O=CNCC=C=C=C/N=C\Br,294 ± 3,-26 ± 3
CC(=O)C=N.ClC1=CCS[C]1>>CC(=O)[C@H]1N[C@]12SCC=C2Cl,50 ± 3,-187 ± 3